Computed reactant, transition state and product (electronic energies, gas phase; machine-learned potential, ±0.6 kcal/mol)

O[C@H]1N=COC[C@@H]1[SiH3] → N=COCC([SiH3])C=O

17
reactant, positions in Å
O -0.559 -1.725 -1.277
C 0.325 -0.779 -0.729
N 0.971 -0.058 -1.808
C 1.235 1.168 -1.629
O 1.035 1.927 -0.535
C 0.475 1.251 0.606
C -0.465 0.138 0.192
Si -1.192 -0.770 1.670
H -0.162 -2.022 -2.100
H 1.112 -1.289 -0.158
H 1.680 1.755 -2.421
H -0.031 2.023 1.178
H 1.307 0.863 1.199
H -1.284 0.562 -0.398
H -2.234 -1.720 1.256
H -0.098 -1.485 2.360
H -1.768 0.221 2.604

17
transition state, 44.4 kcal/mol above the reactant
O -0.469 -1.724 -1.448
C 0.261 -0.970 -0.606
N 0.992 -0.203 -1.703
C 1.050 1.074 -1.733
O 0.904 1.851 -0.678
C 0.495 1.180 0.552
C -0.471 0.052 0.266
Si -1.178 -0.742 1.816
H 0.405 -0.993 -2.339
H 1.022 -1.500 -0.010
H 1.224 1.617 -2.652
H 0.068 1.979 1.150
H 1.405 0.815 1.034
H -1.308 0.437 -0.327
H -2.226 -1.707 1.456
H -0.087 -1.421 2.546
H -1.740 0.313 2.686

17
product, 7.8 kcal/mol relative to the reactant
O -1.073 -2.038 -1.060
C -0.305 -1.401 -0.379
N 1.650 0.057 -1.886
C 1.063 1.177 -1.922
O 0.434 1.711 -0.867
C 0.423 0.928 0.337
C -0.677 -0.126 0.323
Si -1.165 -0.571 2.098
H 2.057 -0.154 -2.790
H 0.718 -1.763 -0.182
H 0.986 1.845 -2.775
H 0.253 1.667 1.117
H 1.400 0.466 0.483
H -1.576 0.280 -0.147
H -2.221 -1.594 2.081
H 0.019 -1.083 2.817
H -1.639 0.657 2.765

Changing bonds at start, saddle and product (Å; atoms numbered as listed): O1–H9 0.96, 1.45, 4.04; C2–N3 1.45, 1.53, 2.87; N3–H9 2.29, 1.17, 1.01


N#CC[C@@H](N)N[C@H]1CN1 → N#CCC(N)/N=C/CN

19
reactant, positions in Å
N -2.774 1.152 -2.578
C -1.934 1.037 -1.792
C -0.862 0.823 -0.825
C -0.417 -0.660 -0.828
N 0.097 -1.087 -2.110
N 0.588 -0.943 0.180
C 0.355 -0.457 1.489
C 1.481 -0.205 2.393
N 0.659 0.933 1.916
H -0.013 1.457 -1.095
H -1.201 1.130 0.165
H -1.297 -1.265 -0.598
H -0.653 -1.376 -2.721
H 0.587 -0.336 -2.579
H 1.526 -0.789 -0.164
H -0.574 -0.820 1.911
H 2.475 -0.319 1.979
H 1.398 -0.421 3.447
H 1.166 1.395 1.168

19
transition state, 47.9 kcal/mol above the reactant
N -3.285 0.730 -2.404
C -2.382 0.795 -1.686
C -1.218 0.785 -0.805
C -0.530 -0.598 -0.851
N -0.084 -1.011 -2.158
N 0.608 -0.551 0.046
C 0.562 -0.743 1.341
C 1.587 -0.141 2.278
N 1.809 1.195 1.854
H -0.511 1.554 -1.120
H -1.519 1.026 0.214
H -1.219 -1.352 -0.474
H -0.871 -1.307 -2.719
H 0.363 -0.249 -2.651
H 1.392 0.023 -0.252
H -0.369 -1.165 1.714
H 2.455 -0.815 2.343
H 1.083 -0.172 3.253
H 2.736 1.247 1.433

19
product, -20.2 kcal/mol relative to the reactant
N -3.712 0.129 -2.385
C -2.824 0.437 -1.712
C -1.670 0.759 -0.878
C -0.739 -0.460 -0.740
N -0.239 -0.986 -1.991
N 0.403 -0.016 0.034
C 0.625 -0.602 1.134
C 1.790 -0.243 1.996
N 2.434 0.981 1.560
H -1.111 1.580 -1.329
H -2.014 1.085 0.103
H -1.288 -1.263 -0.236
H -1.004 -1.232 -2.608
H 0.327 -0.287 -2.455
H 2.347 1.063 0.555
H -0.009 -1.419 1.491
H 2.450 -1.122 2.001
H 1.427 -0.133 3.021
H 3.414 0.979 1.797

Bond lengths, start to saddle to product (Å; atoms in order): N6–H15 1.01, 1.02, 2.28; C7–N9 1.49, 2.36, 2.44; N9–H15 2.84, 2.45, 1.01